Calculated barriers (electronic energies, gas phase; closed-shell steps only)

ON[C@H]1C[C@H](O)C(O)=CNN1
→ N=C1CC(O)C(O)=CNN1.O: Ea = 273 ± 3 kJ/mol
→ O[C@H]1[C@@H](O)C[C@H]2NN[C@@H]1N2O: Ea = 280 ± 3 kJ/mol
→ OC1=CN[NH+]=CCC1O.[NH-]O: Ea = 282 ± 9 kJ/mol
→ N=CC(=O)[C@@H](O)C[C@@H](N)NO: Ea = 295 ± 3 kJ/mol
→ NN/C=C(/O)C(O)C/C=N/O: Ea = 300 ± 3 kJ/mol
→ ON[C@H]1C[C@@H]2O[C@]2(O)CNN1: Ea = 306 ± 4 kJ/mol
→ CC(NO)NN/C=C(/O)C=O: Ea = 368 ± 3 kJ/mol
CC(C)C/N=C(\F)NN
→ CC(C)CN=C=NN.F: Ea = 204 ± 3 kJ/mol
→ CC(C)CN/C(F)=N/N: Ea = 221 ± 3 kJ/mol
→ C=CC.C=NC(F)NN: Ea = 291 ± 3 kJ/mol